Computed reactions, easiest found (electronic energies, gas phase; reactants and products apart; closed-shell steps only; machine-learned potential)

O=C1CSC/C(=C\O)C1

| product | reaction energy (kcal/mol) | barrier (kcal/mol) |
|---|---|---|
| C=C(C=O)CC(=O)CS | +9 ± 1 | 41 ± 1 |
| O=C[C@@]12CSC[C@]1(O)C2 | +9 ± 1 | 51 ± 1 |
| C=C(CO)CC(=O)C=S | +24 ± 1 | 56 ± 1 |
| C=C(O)C/C(C=S)=C/O | +14 ± 1 | 61 ± 1 |

* * *

C=NSCC(N)NC

| product | reaction energy (kcal/mol) | barrier (kcal/mol) |
|---|---|---|
| CN1CNSCC1N | -14 ± 1 | 40 ± 1 |
| C=NSCC=N.CN | +18 ± 1 | 55 ± 1 |
| C=NSC/C=N/C.N | +10 ± 1 | 59 ± 1 |
| C=NSC/C=N\C.N | +15 ± 1 | 63 ± 1 |
| CNC1(N)CNSC1 | -14 ± 1 | 88 ± 1 |

* * *

C/C(O)=N/N.C=C1CN1C

| product | reaction energy (kcal/mol) | barrier (kcal/mol) |
|---|---|---|
| C=C(C/[N+](N)=C(\C)O)[N-]C | +9 ± 1 | 30 ± 1 |
| CN1C[C@@]1(C)[C@@](C)(O)N=N | -20 ± 1 | 32 ± 1 |
| CC(=O)N(N)CC1CN1C | -34 ± 1 | 38 ± 1 |
| C=C(O)N(N)CC1CN1C | -9 ± 1 | 48 ± 1 |

* * *

N[C@@H]1NOCC[C@@H]1F

| product | reaction energy (kcal/mol) | barrier (kcal/mol) |
|---|---|---|
| NC(N)C(F)CC=O | -31 ± 1 | 64 ± 2 |
| F.NC1C=CCON1 | +16 ± 1 | 65 ± 1 |
| N=CC(F)CCON | +18 ± 1 | 66 ± 1 |
| C=C[C@H](F)[C@H](N)NO | +13 ± 1 | 81 ± 1 |

* * *

C=CCP(C)O.O=C=C(Br)C=O

| product | reaction energy (kcal/mol) | barrier (kcal/mol) |
|---|---|---|
| CP(O)CC1COC=C(Br)C1=O | -36 ± 1 | 23 ± 1 |

* * *

C=C(Br)ON(C)C=O

| product | reaction energy (kcal/mol) | barrier (kcal/mol) |
|---|---|---|
| C=NC=O.CC(=O)Br | -33 ± 1 | 25 ± 1 |
| C/N=C\OCC(=O)Br | -31 ± 1 | 31 ± 1 |

* * *

CC1(Br)CC=CCO1

| product | reaction energy (kcal/mol) | barrier (kcal/mol) |
|---|---|---|
| Br.C=C1CC=CCO1 | +26 ± 1 | 31 ± 1 |
| Br.C[C@@]12C[C@@H]1C=CO2 | +31 ± 1 | 54 ± 1 |
| BrCC1CC=CCO1 | +6 ± 1 | 64 ± 1 |
| C/C(Br)=C/C=C\CO | +16 ± 1 | 79 ± 1 |
| C=C(Br)C/C=C\CO | +21 ± 1 | 80 ± 1 |
| C/C(Br)=C\C=C/CO | +17 ± 1 | 83 ± 1 |

* * *

SC[C@@H]1C[C@H]2OCN2O1

| product | reaction energy (kcal/mol) | barrier (kcal/mol) |
|---|---|---|
| C=NOC(CS)CC=O | -11 ± 1 | 44 ± 1 |
| C=O.SCC1CC=NO1 | -1 ± 1 | 46 ± 1 |
| ON1COC1C/C=C\S | +11 ± 1 | 67 ± 1 |